Loss of carbon monoxide: 9 computed examples (electronic energies, gas phase; products apart; closed-shell steps only; from a machine-learned potential)

reaction energy, barrier in kcal/mol
CC1(C)CC(=O)C1(F)C#N | CC1(C)CC1(F)C#N.[C-]#[O+] | 6 ± 1 | 66 ± 2
C[C@H](C(=O)F)[C@@H](C)CO | C[C@H](F)[C@@H](C)CO.[C-]#[O+] | 17 ± 1 | 92 ± 1
COC(=O)C(C)(C)C(=O)O | COC(=O)C(C)(C)O.[C-]#[O+] | 20 ± 1 | 108 ± 1
N=C(N)C=O | N[C]N.[C-]#[O+] | 27 ± 1 | 58 ± 1
NC1=C[C@@H]2OC1=C[C@@H]2Cl | NC1=CC(Cl)C=C1.[C-]#[O+] | -68 ± 1 | 15 ± 1
C[SiH2]C(=O)C(C)C | C[SiH2]C(C)C.[C-]#[O+] | 0 ± 1 | 54 ± 1
OC1O[C]C=C1[SiH3] | C=C([SiH3])C=O.[C-]#[O+] | -43 ± 1 | 36 ± 1
C=C1CC=C1OC=O | C=C1CCC1=O.[C-]#[O+] | -7 ± 1 | 46 ± 1
C=C1CC=C1OC=O | C=C1CC=C1O.[C-]#[O+] | 7 ± 1 | 62 ± 1